Loss of acetaldehyde: 12 computed examples (gas phase, no zero-point energy; products apart; closed-shell steps only)

barrier, reaction energy in kcal/mol
CC(O)N(C=N)N(C)C>>CC=O.CN(C)/N=C/N  21.3 ± 0.6  12.4 ± 0.6
CS[C@H](CS)N[C@H](C)O>>CC=O.CSC(N)CS  40.0 ± 0.6  11.4 ± 0.6
C=CN(C)SC(C)O>>C/C=[N+](\C)[S-].CC=O  40.2 ± 0.6  16.5 ± 0.6
C=CN(C)SC(C)O>>C=CN(C)S.CC=O  53.8 ± 0.6  16.7 ± 0.6
CC(=O)C(C)/C(Cl)=C\O>>C/C=C(\Cl)C=O.CC=O  60.9 ± 0.7  19.9 ± 0.6
CC(=O)C(C)/C(Cl)=C\O>>C/C=C(/Cl)C=O.CC=O  63.5 ± 0.6  23.3 ± 0.6
CCC(C)C(C)=O>>C/C=C/C.CC=O  79.2 ± 0.3  28.5 ± 0.3
CO/C(N)=C(/CN)CC(C)O>>CC=O.CO/C(N)=C(\C)CN  86.0 ± 0.8  16.1 ± 0.8
CCC(C)C(C)=O>>C=CCC.CC=O  87.0 ± 0.4  31.0 ± 0.3
CC(O)COCF>>CC=O.COCF  89.2 ± 0.5  17.4 ± 0.5
CCOCC(O)CCCl>>CC(O)CCCl.CC=O  89.4 ± 2.1  4.7 ± 0.6
C[C@@H](F)OC[C@H](C)O>>CC=O.COC(C)F  106.2 ± 0.6  17.5 ± 0.6